Easiest reactions found, calculated (gas phase, no zero-point energy; relative to separate molecules; machine-learned potential, ±3 kJ/mol)

reaction, barrier, reaction energy (kJ/mol)
CC(F)=C=S.N#C[C@H]1C[C@H]1O>>C/C(F)=C\SN=C=C1CC1O,162,+48
CC(F)=C=S.N#C[C@H]1C[C@H]1O>>C/C(F)=C\SO[C@@H]1C[C@@H]1C#N,202,-75